Isomers by computed energy, kcal/mol (gas phase, electronic energies; best shapes found; machine-learned potential)

C=C/C(C)=C\C=S  0.0
CC1=CC(=S)C1C  3.0 ± 0.5
C/C=C(/C)C=C=S  3.6 ± 0.5
C/C=C(/C)C#CS  16.4 ± 0.5
C=CC1(C)C=C1S  37.9 ± 0.5

C=C(SS)/C(=C\C)[SiH2]C  0.0
C=CC([SiH2]C)C1(C)SS1  0.2 ± 0.6
C[SiH2]/C(=C/CS)C(C)=S  1.1 ± 0.6
C=C/C([SiH2]C)=C(\C)SS  2.1 ± 0.6

C=C(C)C(=O)CCC(=O)F  0.0
O=C1CCC(=O)C1CCF  2.7 ± 0.7
O=C(F)CCC(=O)C1CC1  6.5 ± 0.7
O=C1CCC(O)(F)C12CC2  7.6 ± 0.7
C=C/C=C(\O)CCC(=O)F  11.3 ± 0.7
O=C(F)C/C=C(\O)C1CC1  20.7 ± 0.7
OC1(C2CC2)CC=C(F)O1  32.3 ± 0.7
O=C(C/C=C(/O)F)C1CC1  32.4 ± 0.7

O=C1CCC(Cl)O1  0.0
O=CCCC(=O)Cl  11.5 ± 0.5
O=C(Cl)C/C=C\O  20.0 ± 0.5
O=C(Cl)C/C=C/O  20.7 ± 0.5
OC1(Cl)CC=CO1  22.7 ± 0.5
OC1CC=C(Cl)O1  26.3 ± 0.5
O=CC/C=C(/O)Cl  32.0 ± 0.5

O=CCCC(=O)c1ccccc1  0.0
OC1CC=C(c2ccccc2)O1  4.4 ± 0.5
OC1(c2ccccc2)CC=CO1  7.9 ± 0.5
O=C1CC/C(=C2\C=CC=CC2)O1  12.0 ± 0.5
O=CC/C=C(\O)c1ccccc1  12.3 ± 0.5
O=C1CC=COC12C=CC=CC2  34.2 ± 0.5

O=CC(=O)CCC(=O)O  0.0
O=CCCC(=O)C(=O)O  0.7 ± 0.4
O=C(O)C1(O)CC=CO1  4.8 ± 0.4
O=CC/C=C(\O)C(=O)O  4.9 ± 0.4
CCC(=O)C(=O)OC=O  7.3 ± 0.4
O=C1CC=COC1(O)O  12.7 ± 0.4
O=C(O)C(=O)C/C=C/O  14.4 ± 0.4

Cc1c[nH]cc1[SiH3]  0.0
C#CC1(C)CN[SiH2]1  37.8 ± 0.5
C#CC(C)([SiH3])C=N  51.6 ± 0.5

CC(=O)N(C)N  0.0
C/N=C(\C)ON  30.4 ± 0.4
C=C(NC)ON  42.2 ± 0.4

COCC1CCC(=O)O1  0.0
CO[C@H]1C(=O)CC[C@H]1O  9.9 ± 0.4
COCC(=O)CCC=O  18.2 ± 0.4
COCC1(O)CC=CO1  21.9 ± 0.4
CO/C=C1\CCC(O)O1  23.5 ± 0.4
COCC1=CCC(O)O1  23.7 ± 0.4
COCC(=O)C/C=C\O  24.0 ± 0.4
COC/C(O)=C/CC=O  27.8 ± 0.4
COCC(=O)C/C=C/O  28.5 ± 0.4
CO/C=C(/O)CCC=O  30.4 ± 0.4

O=C1CCC(OC(F)(F)F)O1  0.0
O=CCCC(=O)OC(F)(F)F  9.2 ± 0.8
O=C(C/C=C\O)OC(F)(F)F  18.6 ± 0.8
O=C(C/C=C/O)OC(F)(F)F  18.9 ± 0.8
OC1(OC(F)(F)F)CC=CO1  21.6 ± 0.8
OC1CC=C(OC(F)(F)F)O1  28.3 ± 0.8
O=CC/C=C(/O)OC(F)(F)F  34.2 ± 0.8